Calculated reaction energies (gas phase, no zero-point energy; reactants and products apart; from a machine-learned potential, ±0.02 eV)

reaction, reaction energy (eV)
OC1CNC1=C=CBr >> O=CCNC#CCBr  -0.40
OC1CNC1=C=CBr >> O=CCNC=C=CBr  -0.58
OC1CNC1=C=CBr >> BrC#CC1=CCN1.O  1.00
CCC/C(CC)=C(/C)P >> CCC[C@@]1(CC)P[C@@H]1C  -0.13
CCC/C(CC)=C(/C)P >> C=C(CC)C(C)=P.CC  0.84
CCC/C(CC)=C(/C)P >> C.C=C(P)C(=C)CCC  0.86
CCC/C(CC)=C(/C)P >> C.CCCC(=C=P)CC  1.06
CCCCOC(C)=S >> C=CCC.CC(=O)S  0.61
CCCCOC(C)=S >> C=CCC.CC(O)=S  0.70
CCCCOC(C)=S >> CC=S.CCCC=O  1.00
CCCCOC(C)=S >> C=C=S.CCCCO  1.60
CCCCOC(C)=S >> CC(=S)CCCCO  0.33
CCCCOC(C)=S >> CC(=S)C(C)CCO  0.25
CC1=CN2CN12.F[C@@H](Cl)[C@@H]1CO1 >> Cc1cn([C@@H](CO)[C@@H](F)Cl)cn1  -5.26